[1,5] shift of a group, calculated reaction energy and barrier (electronic energies, gas phase; closed-shell steps only; from a machine-learned potential)

reaction energy, barrier in kcal/mol
CC#CC(/C=C/O)=C/NC | CC#C/C(C=N)=C/C(C)O | -7 ± 1 | 61 ± 1
O=C=C1CC(OBr)N=N1 | O=C(OBr)C1=NN=CC1 | -26 ± 1 | 53 ± 2
C[SiH2]OC(C)=C=C=O | C[SiH2]OC#CC(C)=O | +15 ± 1 | 53 ± 1
O=C1N=C2CCC1C2 | C=C1CCC2OC2=N1 | +14 ± 1 | 36 ± 1
N#CC1=NC=CCCC1 | C=C(C#N)/N=C\C1CC1 | +24 ± 1 | 80 ± 1
CC=C=NC#CC#COCC | C#CN=C=C(C)C#COCC | +6 ± 1 | 84 ± 2
CC1=C(CN)N=COC1C | CC1=COC(C)N=C1CN | +1 ± 1 | 69 ± 1
O=C1OC2=C1NCC2=S | N=C1C(=O)O/C1=C1/CS1 | -10 ± 1 | 28 ± 1
CC1=C(OC#N)C1=S | CC1=C(SC#N)C1=O | -25 ± 1 | 32 ± 1
CC(=S)C1=NOC1 | CC1=C(N=O)CS1 | +1 ± 1 | 30 ± 1
C/C=C(/[SiH2]C)c1cooc1=S | C/C=C([SiH2]C)\C(C=O)=C1\OS1 | -7 ± 1 | 7 ± 1
C/C(O)=C\C=N/CCl | C=N/C=C\C(C)(O)Cl | 0 ± 1 | 31 ± 1